Loss of ketene, calculated (gas phase, electronic energies; products apart; closed-shell steps only; from a machine-learned potential, ±2 kJ/mol)

(barrier, reaction energy; kJ/mol)
C#COC([SiH3])CC>>C/C=C/[SiH3].C=C=O  114  -97
C#COC([SiH3])CC>>C/C=C\[SiH3].C=C=O  116  -90
C#COC([SiH3])CC>>C=C=O.CCC=[SiH2]  164  -9
CC(O)(F)C=C=O>>C=C=O.CC(=O)F  235  +10
C=C1NN1C(C)=O>>C=C=O.CC1=NN1  267  +115
C=C(F)C(C)C(C)=O>>C/C=C(/C)F.C=C=O  282  +104
CC(=O)N(C)/N=C(\C)S>>C=C=O.CN/N=C(\C)S  300  +158
CCC(Cl)(CO)C(C)=O>>C=C=O.CCC(Cl)CO  402  +118